Computed activation energies (gas phase, electronic energies; closed-shell steps only)

C=C1CO[C@@H](N)[C@@H]1N

| product | barrier (kcal/mol) |
|---|---|
| C=C(CO)C(N)C=N | 56.8 ± 0.6 |
| C=C(CO)C(N)[C]N | 62.1 ± 0.6 |
| C=C1COC=C1N.N | 64.3 ± 0.6 |
| C=C(CO)/C(N)=C/N | 64.6 ± 0.6 |
| C=CCOC(N)C=N | 104.1 ± 0.6 |

* * *

CC(C=N)CCCCl

| product | barrier (kcal/mol) |
|---|---|
| C/C=C/N.C=CCCl | 55.2 ± 0.6 |
| C=CCC(C)C=N.Cl | 61.6 ± 0.6 |
| C[C@@H]1[CH-][NH2+][C@@H](Cl)CC1 | 71.1 ± 2.1 |
| C/C(=C/N)CCCCl | 73.7 ± 0.6 |
| C=CCCCCl.C=N | 88.4 ± 2.1 |
| C#N.CCCCCCl | 102.4 ± 0.6 |

* * *

C#CCCC(=O)Cc1ccncc1

| product | barrier (kcal/mol) |
|---|---|
| C#CC/C=C(\O)Cc1ccncc1 | 72.1 ± 0.9 |
| OC1(Cc2ccncc2)C=C=CC1 | 82.9 ± 0.9 |

* * *

C/C(O)=C(\N)OCO

| product | barrier (kcal/mol) |
|---|---|
| C=O.CC(O)C(N)=O | 26.7 ± 0.6 |
| C/C(O)=C(\N)O.C=O | 46.9 ± 0.6 |
| CC(O)=C=N.OCO | 65.3 ± 0.6 |